Calculated start, saddle point and product (gas phase, electronic energies; ±0.5 kcal/mol)

C#CC#CCC#C → C1=C=C2CC2=CC=1

11
reactant, positions in Å
C -1.40 0.09 -0.12
C -0.33 -0.42 0.16
C 0.95 -1.03 0.50
C -2.59 0.67 -0.45
C -3.65 1.19 -0.73
C 2.08 -0.12 0.28
C 3.01 0.62 0.11
H 0.93 -1.34 1.54
H 1.09 -1.93 -0.10
H -4.57 1.65 -0.99
H 3.84 1.27 -0.05

11
transition state, 49.6 kcal/mol above the reactant
C -1.56 -0.71 0.14
C -0.61 -1.42 0.49
C 0.86 -1.36 0.61
C -1.97 0.48 -0.32
C -1.29 1.51 -0.62
C 1.02 0.02 0.13
C 0.61 1.13 -0.31
H 1.21 -1.49 1.63
H 1.37 -2.09 -0.02
H -1.36 2.51 -0.99
H 1.06 2.06 -0.60

11
product, 20.3 kcal/mol relative to the reactant
C -1.66 -0.65 0.11
C -0.40 -1.05 0.38
C 1.01 -1.44 0.65
C -1.98 0.50 -0.33
C -1.07 1.50 -0.60
C 0.55 -0.11 0.13
C 0.29 1.16 -0.35
H 1.35 -1.51 1.68
H 1.51 -2.13 -0.03
H -1.31 2.49 -0.97
H 1.06 1.90 -0.54

Changing bonds at start, saddle and product (Å; atoms numbered as listed): C2-C6 2.44, 2.20, 1.36; C5-C7 6.74, 1.96, 1.43


C=C(O)C1=NCN1OC=O → C=N/C(=N/OC=O)C(=C)O (ring opening)

16
reactant, positions in Å
C -1.77 -0.55 -1.44
C -0.68 -1.15 -0.95
O -0.11 -2.24 -1.53
C -0.01 -0.70 0.25
N 0.98 -1.25 0.88
C 1.01 -0.07 1.77
N -0.30 0.35 1.15
O -0.49 1.69 0.69
C 0.39 2.14 -0.23
O 1.32 1.54 -0.67
H -2.19 0.30 -0.93
H -2.24 -0.92 -2.34
H 0.65 -2.49 -0.99
H 0.93 -0.29 2.84
H 1.83 0.60 1.53
H 0.10 3.16 -0.50

16
transition state, 18.8 kcal/mol above the reactant
C -1.70 -0.43 -1.50
C -0.66 -1.02 -0.91
O -0.06 -2.10 -1.46
C -0.09 -0.62 0.38
N 0.79 -1.37 1.03
C 1.35 -0.41 1.81
N -0.35 0.43 1.20
O -0.79 1.62 0.53
C 0.14 2.19 -0.26
O 1.26 1.79 -0.45
H -2.18 0.41 -1.04
H -2.06 -0.80 -2.45
H 0.61 -2.42 -0.84
H 1.58 -0.64 2.85
H 1.87 0.41 1.35
H -0.29 3.10 -0.70

16
product, -10.2 kcal/mol relative to the reactant
C -1.43 -0.54 -1.75
C -0.81 -1.11 -0.72
O -0.96 -2.44 -0.49
C 0.12 -0.44 0.22
N 0.91 -1.36 0.95
C 2.12 -1.03 1.19
N 0.26 0.79 0.55
O -0.62 1.63 -0.14
C -0.55 2.92 0.32
O 0.13 3.33 1.20
H -1.33 0.51 -1.96
H -2.05 -1.15 -2.39
H -0.39 -2.68 0.25
H 2.72 -1.70 1.79
H 2.56 -0.10 0.83
H -1.26 3.50 -0.28

Changing bonds at start, saddle and product (Å; atoms numbered as listed): C6-N7 1.50, 1.99, 2.68